Isomers, calculated energies in kcal/mol (gas phase, no zero-point energy; best shapes found; from a machine-learned potential, ±0.5 kcal/mol)

| isomer | energy |
|---|---|
| [SiH3]CC1=NNCN1 | 0.0 |
| [SiH3]/C=C1/NCNN1 | 8.8 |
| C=NN/C(N)=C\[SiH3] | 10.8 |
| [SiH3]/C=C1/[N-]C[NH2+]N1 | 49.6 |